Lowest calculated barriers found (gas phase, no zero-point energy; products apart; machine-learned potential)

Start: C/C=C1\CCSC1N

| product | barrier (kcal/mol) | reaction energy (kcal/mol) |
|---|---|---|
| C/C=C(/C=N)CCS | 40.4 ± 0.6 | 10.2 ± 0.6 |
| CC1SCC/C1=C\N | 48.8 ± 0.6 | -1.4 ± 0.6 |
| C/C=C(/CN)CC=S | 59.4 ± 0.6 | 20.1 ± 0.6 |
| CC/C(=C\N)CC=S | 66.4 ± 0.6 | 15.0 ± 0.6 |
| C=C/C(=C\C)C(N)S | 76.6 ± 2.1 | 18.4 ± 0.6 |
| C=CC1=CSCC1.N | 77.5 ± 0.6 | 11.4 ± 0.6 |

* * *

Start: [N-]=[N+]=C[SiH3]

| product | barrier (kcal/mol) | reaction energy (kcal/mol) |
|---|---|---|
| C=[SiH2].N#N | 44.9 ± 2.0 | -22.2 ± 0.3 |
| [SiH3]C1N=N1 | 52.0 ± 2.1 | 18.1 ± 0.3 |
| C#[N+]N=[SiH3-] | 73.0 ± 0.3 | 16.6 ± 0.3 |
| [N-]=[NH+]C=[SiH2] | 78.4 ± 0.3 | 57.8 ± 0.3 |